Calculated relative energies of isomers, kcal/mol (gas phase, no zero-point energy; best shapes found; machine-learned potential)

isomer,energy
C=C(C)C(C)(CP)/C(C)=N/O,0
C/C(CP)=C(/C)C(C)(C)N=O,17 ± 1
CC1(C)[C@@](C)(CP)[C@]1(C)N=O,20 ± 1

---

isomer,energy
C[C@H](Cl)[C@](C)(F)C=O,0
C[C@H](F)[C@@H](Cl)CC=O,0
C[C@@]1(F)[C@@H](O)C[C@@H]1Cl,11 ± 1

---

isomer,energy
NC1(O)CCC(CO)=N1,0
C/C(CCC(=N)O)=N\O,30 ± 1
C=C(CCC(N)=O)NO,32 ± 1
C=C1CCC(N)(O)N1O,37 ± 1

---

isomer,energy
COC(=O)CSSCOC(F)(F)F,0
COC(=O)CSCSOC(F)(F)F,13 ± 1
CO/C(O)=C/SSCOC(F)(F)F,18 ± 1

---

isomer,energy
C=C/C=N\NC=C,0
C=C/N=N/C1CC1,7 ± 1
C/C=N\N=C1CC1,15 ± 1
C1=NN(C2CC2)C1,20 ± 1
C=C=NNC1CC1,22 ± 1

---

isomer,energy
C/C=C\OC(=S)C#N,0
CC(C=O)=[N+]=C=C[S-],23 ± 2
CC(C=O)N=C=C=S,32 ± 2